[R]C(C)=N with methyl vinyl ether (addition): calculated barriers against R (electronic energies, gas phase; relative to separate molecules; lowest routes found; ±0.6 kcal/mol)

R = chloro: C=COC.CC(=N)Cl → C=C(Cl)NC(C)OC

| R | barrier (kcal/mol) | reaction energy (kcal/mol) |
|---|---|---|
| silyl | 38 | -20 |
| chloro | 39 | -12 |
| propargyl | 39 | -17 |
| methylthio | 40 | -12 |
| difluoromethyl | 38 | -17 |
| H | 38 | -18 |
| carboxy | 37 | -16 |